Calculated reactions (gas phase, no zero-point energy; relative to separate molecules)

# ClC/C=C/c1ccccc1.[N-]=[N+]=N
- ClC[C@@H]1NN=N[C@H]1c1ccccc1: barrier 21.6 ± 0.9 kcal/mol
- ClC[C@@H]1N=NN[C@H]1c1ccccc1: barrier 22.3 ± 0.9 kcal/mol
- ClC/C=C/C1=C[C@@H]2NN=N[C@@H]2C=C1: barrier 36.1 ± 0.9 kcal/mol


# F/C=C\CCl.[N-]=[N+]=N
- F[C@@H]1NN=N[C@@H]1CCl: barrier 20.9 ± 0.6 kcal/mol
- F[C@@H]1N=NN[C@@H]1CCl: barrier 22.9 ± 0.6 kcal/mol
- [N-]=[N+]=NC(F)CCCl: barrier 28.4 ± 0.6 kcal/mol
- [N-]=[N+]=NC(CF)CCl: barrier 31.3 ± 0.6 kcal/mol
- N=NN1[C@H](CCl)[C@@H]1F: barrier 35.6 ± 0.6 kcal/mol
- F[C@@H]1N[C@@H]1CCl.N#N: barrier 37.6 ± 0.6 kcal/mol


# Br.ClC/C=C/c1ccccc1
- ClCC(Br)/C=C1/C=CC=CC1: barrier 28.9 ± 0.8 kcal/mol


# Br.ClC/C=C/Oc1ccccc1
- ClCCC(Br)Oc1ccccc1: barrier 21.0 ± 0.8 kcal/mol
- ClCC(Br)COc1ccccc1: barrier 42.6 ± 0.8 kcal/mol
- ClC/C=C/O[C@H]1C=C[C@H](Br)C=C1: barrier 44.3 ± 0.9 kcal/mol


# Br.Cl/C=C\CCl
- ClCCC(Cl)Br: barrier 36.6 ± 0.5 kcal/mol
- ClCC(Br)CCl: barrier 38.8 ± 0.4 kcal/mol
- Cl.Cl/C=C\CBr: barrier 48.0 ± 0.5 kcal/mol
- Cl.ClC/C=C\Br: barrier 59.4 ± 0.4 kcal/mol


# Br.CC#C/C=C/CCl
- CC=C=CC(Br)CCl: barrier 23.9 ± 0.6 kcal/mol
- CC(Br)=C=CCCCl: barrier 28.9 ± 0.6 kcal/mol
- C/C=C(Br)\C=C\CCl: barrier 34.1 ± 0.6 kcal/mol


# Br.ClC/C=C\c1ccccc1
- ClCCC(Br)c1ccccc1: barrier 33.6 ± 0.8 kcal/mol
- ClC/C=C\C1(Br)C=CCC=C1: barrier 34.7 ± 0.8 kcal/mol
- ClCC/C=C1\C=CC=CC1Br: barrier 36.2 ± 2.1 kcal/mol
- ClCC(Br)Cc1ccccc1: barrier 37.0 ± 0.8 kcal/mol
- ClC/C=C\C1(Br)C=CC=CC1: barrier 39.6 ± 0.9 kcal/mol
- ClCC(Br)/C=C1\C=CC=CC1: barrier 40.8 ± 0.8 kcal/mol
- ClC/C=C\C1=CC=CCC1Br: barrier 41.0 ± 0.9 kcal/mol


# Br.ClC/C=C/C1CO1
- ClCC[C@@H](Br)[C@@H]1CO1: barrier 36.0 ± 0.6 kcal/mol
- ClC[C@@H](Br)C[C@H]1CO1: barrier 36.1 ± 0.6 kcal/mol
- ClC[C@@H](Br)C[C@@H]1CO1: barrier 39.3 ± 0.6 kcal/mol